Easiest reactions found, calculated (gas phase, no zero-point energy; reactants and products apart; closed-shell steps only; from a machine-learned potential)

**CP(C)C(CO)Cc1ccc(F)cc1**
* CP(C)[C@H]1CO[C@]2(C=CC(F)=CC2)C1, activation energy 296 ± 4 kJ/mol, ΔE +94 ± 4 kJ/mol
* CP(C)[C@H]1CO[C@@H]2C=C(F)C=C[C@H]2C1, activation energy 334 ± 4 kJ/mol, ΔE +89 ± 4 kJ/mol

**C=C(C)CC(CO)c1ccc(N)cc1**
* C[C@H]1COC[C@H](c2ccc(N)cc2)C1, activation energy 303 ± 4 kJ/mol, ΔE -52 ± 4 kJ/mol
* C=C(C)CC(CO)C1=CCC(=N)C=C1, activation energy 380 ± 4 kJ/mol, ΔE +109 ± 4 kJ/mol

**C/C=C(C)\C=C/F**
* C=C/C(C)=C\CF, activation energy 173 ± 2 kJ/mol, ΔE +6 ± 2 kJ/mol  ([1,5] hydrogen shift)
* CC1(/C=C\F)CC1, activation energy 306 ± 9 kJ/mol, ΔE +43 ± 2 kJ/mol

**C=C(C)CC(=S)CO**
* C=C1CC(S)(CO)C1, activation energy 204 ± 2 kJ/mol, ΔE +44 ± 2 kJ/mol
* CC1(C)CC(=S)CO1, activation energy 228 ± 2 kJ/mol, ΔE -50 ± 2 kJ/mol
* C=C(C)CC1(S)CO1, activation energy 242 ± 2 kJ/mol, ΔE +61 ± 2 kJ/mol
* C=C1CSC(CO)C1, activation energy 246 ± 9 kJ/mol, ΔE -44 ± 2 kJ/mol
* C=C(C)C/C(S)=C\O, activation energy 251 ± 2 kJ/mol, ΔE +7 ± 2 kJ/mol  ([1,3] hydrogen shift)
* C#CC.C=C(S)CO, activation energy 278 ± 2 kJ/mol, ΔE +174 ± 2 kJ/mol
* CC1COCC(=S)C1, activation energy 309 ± 2 kJ/mol, ΔE -34 ± 2 kJ/mol
* C=C(C)CC=S.C=O, activation energy 420 ± 2 kJ/mol, ΔE +106 ± 2 kJ/mol  (loss of formaldehyde)

**C[C@H]1O[C@@H](Cl)[C@@H]1N**
* CC1OC=C1N.Cl, activation energy 193 ± 2 kJ/mol, ΔE +111 ± 2 kJ/mol  (loss of hydrogen chloride)
* C/C=C/N.O=CCl, activation energy 230 ± 2 kJ/mol, ΔE +14 ± 2 kJ/mol  (retro-[2+2] cycloaddition)
* C[C@@H](Cl)[C@@H](N)C=O, activation energy 261 ± 2 kJ/mol, ΔE -59 ± 2 kJ/mol
* C[C@H]1[OH+][C@@H](Cl)[C-]1N, activation energy 371 ± 2 kJ/mol, ΔE +355 ± 2 kJ/mol  (hydrogen shift)
* CCOC(Cl)C=N, activation energy 396 ± 2 kJ/mol, ΔE +6 ± 2 kJ/mol

**COCC(CO)CSC**
* C.CO[C@H]1SC[C@@H]1CO, activation energy 382 ± 9 kJ/mol, ΔE +58 ± 3 kJ/mol  (loss of methane)
* C=O.COCCCSC, activation energy 401 ± 3 kJ/mol, ΔE +89 ± 3 kJ/mol  (loss of formaldehyde)

**C/N=C/[C@H](N)S[C@@H](C)OC**
* C/N=C/C=N.COC(C)S, activation energy 187 ± 3 kJ/mol, ΔE +74 ± 3 kJ/mol

**C#C[C@]1(C)O[C@H](Br)[C@H]1C**
* CC(=C=CBr)C(C)C=O, activation energy 184 ± 3 kJ/mol, ΔE -66 ± 3 kJ/mol
* CC1=C=CO[C@H](Br)[C@H]1C, activation energy 255 ± 3 kJ/mol, ΔE +19 ± 3 kJ/mol  ([1,3] shift of a group)
* C=C=C(C)OC(Br)C=C, activation energy 286 ± 3 kJ/mol, ΔE +2 ± 3 kJ/mol
* C#CC(C)=O.C/C=C/Br, activation energy 293 ± 3 kJ/mol, ΔE +35 ± 3 kJ/mol  (retro-[2+2] cycloaddition)
* C#C/C(C)=C/C.O=CBr, activation energy 307 ± 9 kJ/mol, ΔE +11 ± 3 kJ/mol  (retro-[2+2] cycloaddition)
* C#CC(C)(O)/C(C)=C/Br, activation energy 392 ± 3 kJ/mol, ΔE -20 ± 3 kJ/mol

**OCCCc1ccco1**
* C1=COC2(C1)CCCO2, activation energy 247 ± 2 kJ/mol, ΔE +1 ± 2 kJ/mol
* C=CCc1ccco1.O, activation energy 300 ± 2 kJ/mol, ΔE +52 ± 2 kJ/mol  (loss of water)
* C1=C[C@H]2OCCC[C@@H]2O1, activation energy 322 ± 2 kJ/mol, ΔE +75 ± 2 kJ/mol
* O[C@H]1CC[C@@]12C=CCO2, activation energy 324 ± 2 kJ/mol, ΔE +85 ± 2 kJ/mol
* O[C@H]1CC[C@]12C=CCO2, activation energy 335 ± 2 kJ/mol, ΔE +81 ± 2 kJ/mol
* OC[C@H]1C[C@]12C=CCO2, activation energy 348 ± 2 kJ/mol, ΔE +118 ± 2 kJ/mol
* O/C=C\C=C=CCCO, activation energy 353 ± 2 kJ/mol, ΔE +151 ± 2 kJ/mol
* C=O.CCc1ccco1, activation energy 389 ± 2 kJ/mol, ΔE +77 ± 2 kJ/mol  (loss of formaldehyde)

**O=C1C(=O)C(O)CC=C1Br**
* O=CC1(O)CC=C(Br)C1=O, activation energy 182 ± 3 kJ/mol, ΔE 0 ± 3 kJ/mol
* O=C1C(Br)=CCC1O.[C-]#[O+], activation energy 250 ± 3 kJ/mol, ΔE +3 ± 3 kJ/mol  (loss of carbon monoxide)
* O.O=C1C=CC=C(Br)C1=O, activation energy 272 ± 3 kJ/mol, ΔE +43 ± 3 kJ/mol  (loss of water)
* O=CC/C=C(/Br)C=O.[C-]#[O+], activation energy 289 ± 3 kJ/mol, ΔE +72 ± 3 kJ/mol  (loss of carbon monoxide)
* O=C1C(=O)[C@H](Br)[C@@H]2C[C@H]1O2, activation energy 324 ± 3 kJ/mol, ΔE +73 ± 3 kJ/mol
* O=CC(=O)/C(Br)=C\C=C/O, activation energy 347 ± 3 kJ/mol, ΔE +99 ± 3 kJ/mol
* O=C1C(O)=C(Br)C=CC1O, activation energy 363 ± 3 kJ/mol, ΔE -9 ± 3 kJ/mol  ([1,5] hydrogen shift)
* C/C=C(/Br)C(=O)C(=O)C=O, activation energy 422 ± 3 kJ/mol, ΔE +86 ± 3 kJ/mol

**C=C(F)[C@]1(C)CC[C@@H]1C**
* C=CCC/C(C)=C(/C)F, activation energy 201 ± 3 kJ/mol, ΔE -9 ± 3 kJ/mol
* C#C[C@]1(C)CC[C@@H]1C.F, activation energy 299 ± 3 kJ/mol, ΔE +112 ± 3 kJ/mol  (loss of hydrogen fluoride)

**C/C(=C\F)N=N.OCC(O)(S)Cl**
* C/C(=N/N)[C@H](F)OC[C@@](O)(S)Cl, activation energy 90 ± 4 kJ/mol, ΔE -121 ± 4 kJ/mol  (addition)
* C[C@](CF)(N=N)O[C@@](S)(Cl)CO, activation energy 215 ± 4 kJ/mol, ΔE -45 ± 4 kJ/mol  (addition)